Calculated start, saddle point and product (electronic energies, gas phase; ±0.6 kcal/mol)

C=C(N)N(C=C=S)CO → C/C(N)=N/C=C=S.C=O (loss of formaldehyde)

Reactant (Å):
C -0.480 -1.261 1.627
C -0.694 -0.767 0.392
N -1.954 -0.777 -0.211
N 0.316 -0.262 -0.434
C -0.040 0.358 -1.651
C 0.427 1.527 -2.049
S 1.031 2.863 -2.574
C 1.546 0.152 0.191
O 1.423 1.317 0.974
H 0.505 -1.387 2.044
H -1.319 -1.619 2.200
H -2.211 0.112 -0.614
H -2.665 -1.099 0.424
H -0.687 -0.195 -2.318
H 1.929 -0.680 0.780
H 2.256 0.385 -0.597
H 0.834 1.107 1.704

Transition state (Å), 24.2 kcal/mol above it:
C -0.441 -0.905 1.750
C -0.709 -0.555 0.389
N -1.957 -0.558 -0.135
N 0.305 -0.120 -0.351
C 0.135 0.119 -1.726
C 0.654 1.145 -2.379
S 1.261 2.308 -3.212
C 1.552 0.477 0.394
O 1.230 0.986 1.572
H 0.319 -1.675 1.855
H -1.323 -1.089 2.352
H -2.176 0.090 -0.873
H -2.706 -0.809 0.485
H -0.410 -0.624 -2.296
H 2.263 -0.364 0.409
H 1.902 1.229 -0.323
H 0.317 0.122 1.981

Product (Å), at -1.4 kcal/mol:
C -0.653 -0.846 1.709
C -0.817 -0.626 0.240
N -1.987 -1.102 -0.305
N 0.127 -0.064 -0.429
C -0.034 0.014 -1.823
C 0.519 0.981 -2.535
S 1.159 2.120 -3.380
C 2.329 1.197 0.832
O 2.170 1.226 2.030
H -0.710 -1.911 1.934
H -1.450 -0.346 2.260
H -2.302 -0.682 -1.162
H -2.721 -1.331 0.340
H -0.547 -0.771 -2.375
H 2.810 0.348 0.331
H 2.016 2.029 0.187
H 0.305 -0.458 2.038

Changing bonds at start, saddle and product (Å; atoms numbered as listed): N4–C8 1.44, 1.57, 2.83; O9–H17 0.96, 1.32, 2.51; C1–H17 2.71, 1.30, 1.08


CS[SiH]1CCOCC1=C=O → C=C(C=O)[SiH](CC=O)SC

Reactant (Å):
C -0.304 -2.377 1.151
S 1.454 -2.162 0.724
Si 1.362 -0.255 -0.197
C 0.318 -0.254 -1.761
C -0.881 0.675 -1.592
O -1.516 0.450 -0.336
C -0.979 1.237 0.703
C 0.533 1.051 0.819
C 1.284 1.858 1.527
O 1.979 2.557 2.144
H -0.950 -2.094 0.325
H -0.549 -1.779 2.026
H -0.447 -3.428 1.381
H 2.773 0.108 -0.417
H -0.028 -1.269 -1.962
H 0.923 0.056 -2.617
H -1.638 0.487 -2.350
H -0.577 1.724 -1.667
H -1.217 2.292 0.531
H -1.486 0.906 1.607

Transition state (Å), 58.4 kcal/mol above it:
C -0.759 -2.464 0.897
S 1.025 -2.158 1.155
Si 1.388 -0.378 0.090
C 0.469 -0.217 -1.558
C -0.651 0.799 -1.351
O -1.514 0.495 -0.438
C -0.565 0.966 1.439
C 0.722 1.152 0.985
C 0.896 2.294 0.188
O 1.382 3.339 -0.009
H -1.190 -1.740 0.208
H -1.265 -2.390 1.856
H -0.869 -3.470 0.507
H 2.852 -0.299 -0.056
H 0.032 -1.176 -1.840
H 1.155 0.092 -2.351
H -1.038 1.317 -2.237
H 0.061 1.804 -0.932
H -1.237 1.794 1.612
H -0.837 0.018 1.875

Product (Å), at 5.2 kcal/mol:
C -1.183 -2.173 0.906
S 0.640 -2.242 0.894
Si 1.144 -0.492 -0.173
C 0.306 -0.369 -1.866
C -1.095 0.143 -1.791
O -2.081 -0.558 -1.786
C 0.337 1.032 2.067
C 0.749 1.061 0.791
C 0.917 2.399 0.148
O 0.565 3.444 0.643
H -1.580 -2.255 -0.102
H -1.540 -1.258 1.369
H -1.507 -3.024 1.500
H 2.597 -0.595 -0.405
H 0.324 -1.355 -2.331
H 0.911 0.324 -2.457
H -1.199 1.240 -1.713
H 1.403 2.404 -0.845
H 0.132 1.956 2.595
H 0.213 0.096 2.598

Changing bonds at start, saddle and product (Å; atoms numbered as listed): C5–H18 1.09, 1.30, 3.50; O6–C7 1.41, 2.16, 4.82; C9–H18 3.70, 1.48, 1.11


CC1=N[C]OCN1 → C=O.[C-]#[N+]C(C)=N (retro-[4+2] cycloaddition)

Reactant (Å):
C 1.924 -0.487 0.036
C 0.548 0.068 -0.114
N 0.348 1.183 -0.787
C -0.672 1.986 -0.308
O -1.735 1.375 0.211
C -1.752 -0.069 0.096
N -0.481 -0.560 0.494
H 1.918 -1.492 0.453
H 2.514 0.169 0.674
H 2.398 -0.500 -0.943
H -1.924 -0.299 -0.955
H -2.548 -0.445 0.726
H -0.357 -1.121 1.320

Transition state (Å), 21.1 kcal/mol above it:
C 1.978 -0.385 0.181
C 0.571 -0.033 -0.151
N 0.374 1.115 -0.865
C -0.529 1.949 -0.939
O -1.738 1.338 0.534
C -1.970 0.118 0.245
N -0.455 -0.737 0.163
H 2.039 -1.321 0.730
H 2.405 0.419 0.779
H 2.557 -0.455 -0.738
H -2.348 -0.126 -0.759
H -2.425 -0.499 1.027
H -0.281 -1.579 0.695

Product (Å), at -7.2 kcal/mol:
C 1.747 -0.082 0.523
C 0.712 -0.638 -0.399
N 0.353 0.243 -1.428
C 0.096 1.035 -2.255
O -1.320 0.782 1.171
C -2.347 0.782 0.537
N 0.133 -1.762 -0.375
H 2.025 -0.829 1.262
H 1.342 0.796 1.023
H 2.626 0.219 -0.044
H -2.350 0.995 -0.542
H -3.316 0.562 1.011
H 0.478 -2.298 0.418

Changing bonds at start, saddle and product (Å; atoms numbered as listed): C4–O5 1.33, 2.00, 3.72; C6–N7 1.42, 1.74, 3.67